Computed reactions, easiest found (electronic energies, gas phase; reactants and products apart; closed-shell steps only; from a machine-learned potential)

# CC1=C2CCC1(CP)OCO2

| product | reaction energy (eV) | barrier (eV) |
|---|---|---|
| C=O.CC1=C(CP)CCC1=O | -2.39 ± 0.03 | 0.10 ± 0.03 |

# CN=O.N=CCCBr

| product | reaction energy (eV) | barrier (eV) |
|---|---|---|
| C=NOC(N)CCBr | -1.39 ± 0.02 | 1.02 ± 0.03 |
| C=NONCCCBr | 0.32 ± 0.02 | 2.15 ± 0.03 |

# CC(O)/C(=C/N)NS

| product | reaction energy (eV) | barrier (eV) |
|---|---|---|
| CC(O)C(=N)C=N.S | 0.05 ± 0.02 | 1.23 ± 0.02 |
| C/C=C(/NS)C(N)O | -0.03 ± 0.02 | 2.63 ± 0.02 |

# C=CN=C=CCCl

| product | reaction energy (eV) | barrier (eV) |
|---|---|---|
| ClC/C=C1/CC=N1 | -0.08 ± 0.02 | 1.63 ± 0.02 |
| ClCC1[C]N=CC1 | 1.65 ± 0.09 | 2.44 ± 0.02 |
| CC1N=C1/C=C/Cl | 0.32 ± 0.02 | 2.55 ± 0.02 |
| CC1N=C1/C=C\Cl | 0.35 ± 0.02 | 2.58 ± 0.02 |
| C=C/N=C/C=C/Cl | -0.48 ± 0.02 | 2.91 ± 0.02 |

# C=C(C)C(N)(F)C(C)=N

| product | reaction energy (eV) | barrier (eV) |
|---|---|---|
| C=C(C)C(=N)C(C)=N.F | 0.61 ± 0.03 | 1.83 ± 0.03 |
| CC#N.CC(C)=C(N)F | 0.36 ± 0.03 | 2.05 ± 0.03 |
| C=C1C[C@](C)(N)[C@]1(N)F | 0.52 ± 0.03 | 3.09 ± 0.09 |
| C=C(C)C(N)(F)C(=C)N | 0.24 ± 0.03 | 3.18 ± 0.03 |
| C#CC.C/C(N)=C(/N)F | 1.92 ± 0.03 | 3.31 ± 0.03 |
| C=C(C)C(=N)F.CC=N | 0.78 ± 0.03 | 4.49 ± 0.03 |

# C[C@H]1CS[C@@H]1Br

| product | reaction energy (eV) | barrier (eV) |
|---|---|---|
| Br.CC1=CSC1 | 0.90 ± 0.02 | 1.83 ± 0.02 |
| CC[C@H]1S[C@@H]1Br | 0.04 ± 0.02 | 3.43 ± 0.02 |

# C[C@H]1CC=C[C@@]1(F)Cl

| product | reaction energy (eV) | barrier (eV) |
|---|---|---|
| CC1C=CC=C1F.Cl | 0.85 ± 0.02 | 1.76 ± 0.02 |
| CC1C=CC=C1Cl.F | 0.54 ± 0.02 | 2.50 ± 0.02 |
| CC1=C(Cl)C=CC1.F | 0.42 ± 0.02 | 2.54 ± 0.02 |
| C[C@]1(Cl)CC=C[C@H]1F | 0.13 ± 0.02 | 2.96 ± 0.02 |
| CC1CC=C=C1Cl.F | 3.26 ± 0.02 | 3.29 ± 0.03 |

# C=CCC(C)OC(=C)C

| product | reaction energy (eV) | barrier (eV) |
|---|---|---|
| C=CCC=C.CC(C)=O | 0.33 ± 0.02 | 2.09 ± 0.02 |
| C=C1CCCCC(C)O1 | -0.69 ± 0.02 | 2.30 ± 0.02 |
| C=CC.C=COC(=C)C | 1.10 ± 0.02 | 2.92 ± 0.02 |
| C=C(C)O.C=CCC=C | 0.80 ± 0.02 | 2.96 ± 0.02 |
| C[C@H]1C[C@H]2CC[C@@]2(C)O1 | -0.60 ± 0.02 | 3.12 ± 0.02 |
| C=C=C.C=CCC(C)O | 1.43 ± 0.02 | 3.57 ± 0.02 |
| C=CC.C=CCC(C)=O | 0.34 ± 0.02 | 4.24 ± 0.02 |
| C=C(C)OC1CCCC1 | -0.67 ± 0.02 | 4.77 ± 0.02 |

# C=C(F)[C@]1(C)S[C@H]2C[C@H]21

| product | reaction energy (eV) | barrier (eV) |
|---|---|---|
| C=C(F)/C(C)=C/CC=S | -0.47 ± 0.03 | 1.99 ± 0.09 |

# CN(CCCO)/N=C(/N)C=N

| product | reaction energy (eV) | barrier (eV) |
|---|---|---|
| CN1CCCOC(N)(C=N)N1 | 0.05 ± 0.03 | 1.99 ± 0.03 |
| C/N=N/C(N)C=N.C=CCO | 1.23 ± 0.03 | 2.72 ± 0.03 |
| C/N=N/C(N)=C\NCCCO | 0.10 ± 0.03 | 2.91 ± 0.03 |
| C=CCN(C)/N=C(/N)C=N.O | 0.46 ± 0.03 | 3.10 ± 0.03 |

# CN/C(=C/C=N)OC

| product | reaction energy (eV) | barrier (eV) |
|---|---|---|
| CN/C=C\C(=O)NC | -1.40 ± 0.02 | 2.31 ± 0.02 |
| C/N=C(/CC=N)OC | -0.12 ± 0.02 | 2.49 ± 0.02 |
| C/N=C(/C=C/N)OC | -0.10 ± 0.02 | 2.95 ± 0.03 |

# O=C1CC/C1=C\O

| product | reaction energy (eV) | barrier (eV) |
|---|---|---|
| O=CC1CCC1=O | -0.20 ± 0.01 | 2.89 ± 0.02 |
| C=C.O=C=C=CO | 1.52 ± 0.01 | 2.95 ± 0.01 |
| O=C=CC/C=C\O | 0.25 ± 0.01 | 3.43 ± 0.02 |